Computed reactant, transition state and product (electronic energies, gas phase; machine-learned potential, ±2 kJ/mol)

C=C(CO)CO/C=C/CC(C)=O → C=C(CO)CC(C=O)CC(C)=O ([3,3] sigmatropic shift)

26
reactant, positions in Å
C -1.755 -1.277 2.637
C -0.660 -0.526 2.507
C 0.618 -1.077 1.944
O 1.062 -0.319 0.820
C 0.277 -0.455 -0.282
C 0.272 0.450 -1.259
C -0.628 0.915 2.927
O 0.310 1.136 3.973
C -0.523 0.250 -2.514
C 0.341 -0.044 -3.730
C 1.473 0.909 -4.012
O 0.121 -1.003 -4.436
H -1.768 -2.315 2.333
H -2.664 -0.869 3.058
H 1.423 -0.997 2.670
H 0.492 -2.126 1.661
H -0.322 -1.360 -0.329
H 0.878 1.339 -1.147
H -0.289 1.535 2.099
H -1.629 1.240 3.217
H 0.025 0.626 4.734
H -1.099 1.153 -2.738
H -1.222 -0.577 -2.407
H 1.919 0.677 -4.975
H 2.226 0.818 -3.230
H 1.117 1.939 -3.999

26
transition state, 127 kJ/mol above the reactant
C -1.118 -0.476 1.245
C -0.087 -0.210 2.124
C 0.971 -1.123 2.184
O 1.779 -0.793 0.502
C 0.889 -0.984 -0.400
C -0.083 -0.044 -0.691
C 0.149 1.196 2.607
O 0.713 1.248 3.907
C -1.091 -0.285 -1.783
C -0.486 -0.232 -3.179
C 0.352 0.971 -3.522
O -0.673 -1.130 -3.968
H -1.343 -1.496 0.969
H -1.919 0.239 1.097
H 1.832 -0.899 2.795
H 0.777 -2.169 2.005
H 0.765 -1.996 -0.809
H 0.115 0.978 -0.389
H 0.875 1.692 1.961
H -0.786 1.763 2.561
H 0.125 0.776 4.501
H -1.878 0.472 -1.731
H -1.562 -1.263 -1.682
H 0.624 0.940 -4.572
H 1.253 0.974 -2.909
H -0.193 1.890 -3.300

26
product, -72 kJ/mol relative to the reactant
C -0.911 -0.518 0.792
C -0.063 -0.354 2.024
C 0.232 -1.379 2.823
O 2.184 -0.444 -0.813
C 1.095 -0.929 -0.622
C -0.178 -0.128 -0.499
C 0.441 1.041 2.289
O 1.047 1.214 3.551
C -1.068 -0.399 -1.718
C -0.434 -0.043 -3.051
C 0.245 1.297 -3.163
O -0.479 -0.819 -3.980
H -1.243 -1.555 0.717
H -1.808 0.102 0.868
H 0.862 -1.249 3.691
H -0.146 -2.370 2.616
H 0.971 -2.026 -0.542
H 0.104 0.925 -0.472
H 1.207 1.301 1.556
H -0.387 1.747 2.150
H 0.390 1.023 4.223
H -1.982 0.193 -1.614
H -1.357 -1.449 -1.760
H 0.419 1.528 -4.210
H 1.203 1.250 -2.641
H -0.348 2.080 -2.692

Bond lengths, start to saddle to product (Å; atoms in order): C3-O4 1.43, 1.89, 4.23; C1-C6 4.72, 2.24, 1.54